[1,2] hydrogen shift, calculated barrier and reaction energy (gas phase, no zero-point energy; closed-shell steps only; ±2 kJ/mol)

(barrier, reaction energy; kJ/mol)
- CC1C=CC(=O)N1C → CC1=[N+](C)C([O-])=CC1: 191, 115
- CN1CC(Cl)=N1 → C[N+]1=CC(Cl)[N-]1: 220, 106
- CCC1=NC[C@@H](C)[C@@H]1F → CCC1=[NH+][CH-][C@@H](C)[C@@H]1F: 314, 153
- C1=NC=NCN1 → C1=N[CH-][NH+]=CN1: 318, 162
- C[n+]1[c-]cccc1 → CN1C=C=CC=C1: 323, 63
- CC1CSC(N)=CS1 → CC1[CH-][SH+]C(N)=CS1: 380, 253